Calculated reactions, lowest barriers found (gas phase, no zero-point energy; products apart; closed-shell steps only)

Reactions of O=C1C[C@@H]([C@@H]2CO2)N1

| product | reaction energy (kcal/mol) | barrier (kcal/mol) | kind |
|---|---|---|---|
| C=C=O.N=CC1CO1 | 34.6 ± 0.6 | 57.9 ± 2.1 | retro-[2+2] cycloaddition |
| O=CCC1CC(=O)N1 | -23.2 ± 0.6 | 60.9 ± 2.1 |  |
| C[C@H](N=C=O)[C@@H]1CO1 | -8.3 ± 0.6 | 100.9 ± 0.6 |  |

Reactions of CS(=O)C1CC(=O)N1

| product | reaction energy (kcal/mol) | barrier (kcal/mol) | kind |
|---|---|---|---|
| CSO.O=C1C=CN1 | 35.3 ± 0.6 | 41.0 ± 0.6 |  |
| [CH2-][S+](O)C1CC(=O)N1 | 26.8 ± 0.6 | 50.2 ± 0.6 | [1,3] hydrogen shift |
| C=CS(C)=O.N=C=O | 10.6 ± 0.6 | 55.9 ± 0.6 | retro-[2+2] cycloaddition |
| C=C=O.CS(=O)C=N | 33.4 ± 0.6 | 57.9 ± 0.6 | retro-[2+2] cycloaddition |
| CS(=O)C1CC(O)=N1 | 13.8 ± 0.6 | 85.1 ± 0.6 |  |

Reactions of COC1CNC1=O

| product | reaction energy (kcal/mol) | barrier (kcal/mol) | kind |
|---|---|---|---|
| C=COC.N=C=O | 4.1 ± 0.5 | 56.6 ± 0.5 | retro-[2+2] cycloaddition |
| COC1CN=C1O | 15.9 ± 0.5 | 63.6 ± 0.5 | [1,3] hydrogen shift |
| C=N.COC=C=O | 49.3 ± 0.5 | 66.1 ± 0.6 | retro-[2+2] cycloaddition |
| COC(=C=O)CN | 23.4 ± 0.5 | 83.1 ± 0.5 |  |
| COC1CN1C=O | 16.7 ± 0.5 | 92.1 ± 0.5 |  |
| COC1=C(O)NC1 | 31.8 ± 0.5 | 92.8 ± 0.5 | [1,3] hydrogen shift |

Reactions of O=C1N[C@@H]([SiH3])[C@@H]1Cc1ccccc1

| product | reaction energy (kcal/mol) | barrier (kcal/mol) | kind |
|---|---|---|---|
| N=C=O.[SiH3]/C=C/Cc1ccccc1 | 7.6 ± 0.9 | 47.6 ± 0.9 | retro-[2+2] cycloaddition |
| OC1=N[C@@H]([SiH3])[C@@H]1Cc1ccccc1 | 15.1 ± 0.9 | 63.1 ± 0.9 | [1,3] hydrogen shift |
| O=C1N[C@H]2[SiH2][C@@H]3C=CCC(=C3)C[C@H]12 | 31.7 ± 0.9 | 66.6 ± 0.9 |  |
| N=C([SiH3])C(C=O)Cc1ccccc1 | 11.7 ± 0.9 | 84.8 ± 2.2 |  |

Reactions of CP(C)C1CNC1=O

| product | reaction energy (kcal/mol) | barrier (kcal/mol) | kind |
|---|---|---|---|
| C=CP(C)C.N=C=O | 12.1 ± 0.6 | 53.9 ± 0.6 | retro-[2+2] cycloaddition |
| CP(C)C1CN=C1O | 16.5 ± 0.6 | 65.0 ± 0.6 | [1,3] hydrogen shift |
| C=N.CP(C)C=C=O | 34.5 ± 0.6 | 66.1 ± 0.6 | retro-[2+2] cycloaddition |
| CP(C)NCC=C=O | 14.2 ± 0.6 | 79.2 ± 0.6 |  |
| CP(C)C(=C=O)CN | 12.6 ± 0.6 | 80.9 ± 0.6 |  |
| CP(C)CCN=C=O | -5.4 ± 0.6 | 92.2 ± 0.6 |  |

Reactions of O=C1N[C@@H](CCl)[C@@H]1C(F)(F)F

| product | reaction energy (kcal/mol) | barrier (kcal/mol) | kind |
|---|---|---|---|
| OC1=N[C@@H](CCl)[C@@H]1C(F)(F)F | 15.0 ± 0.8 | 65.7 ± 0.8 | [1,3] hydrogen shift |
| N=CCCl.O=C=CC(F)(F)F | 38.0 ± 0.8 | 68.5 ± 0.8 | retro-[2+2] cycloaddition |
| C=C1NC(=O)C1C(F)(F)F.Cl | 17.3 ± 0.8 | 71.5 ± 0.8 | loss of hydrogen chloride |
| F.O=C1NC(CCl)C1=C(F)F | 33.0 ± 0.8 | 75.4 ± 0.8 | loss of hydrogen fluoride |
| NC(CCl)C(=C=O)C(F)(F)F | 17.1 ± 0.8 | 79.6 ± 0.8 |  |
| OC1=C(C(F)(F)F)C(CCl)N1 | 27.1 ± 0.8 | 85.0 ± 0.8 | [1,3] hydrogen shift |